Computed reactions and their energies (gas phase, no zero-point energy; products apart; ±0.8 kcal/mol)

product, reaction energy (kcal/mol)

# C=C1C(C)=C(C)CNC1(N)O
C=C1C(=N)NCC(C)=C1C.O	6.3  (loss of water)
C=C(C(N)=O)/C(C)=C(/C)CN	-2.1
C=C1C(O)=NCC(C)=C1C.N	1.2  (loss of ammonia)
C=C(C(=N)O)/C(C)=C(/C)CN	9.8
C=C=C(C)C(C)CNC(N)=O	3.1
C=C1[C@@H](C)[C@@]2(C)CN[C@]1(O)N2	1.8